Isomers, calculated energies in kcal/mol (gas phase, no zero-point energy; best shapes found; from a machine-learned potential, ±0.6 kcal/mol)

CC(=O)C1CCSC1  0
C=C1CCSC1(C)O  11
C=C(CCS)C(C)=O  15